[1,3] shift of a group, calculated barrier and reaction energy (gas phase, electronic energies; closed-shell steps only; from a machine-learned potential)

(barrier, reaction energy; kcal/mol)
N#CC(Cl)CO → OCC=C=NCl: 74.7 ± 2.0, 48.2 ± 0.4
CC1=C(F)[C@H]2CS[C@@H]12 → CC1=C[C@@H]2CS[C@]12F: 42.9 ± 2.1, 0.0 ± 0.6
C/N=N/C(C)(S)B(S)S → C/C(=N\N(C)S)B(S)S: 55.8 ± 0.7, 7.8 ± 0.6
CN=C=C1CCC1C → C/C=C1/CC/C1=N\C: 52.0 ± 2.1, -13.2 ± 0.6
C#C[C@](C)(Cl)[C@](Cl)(Br)CBr → CC(=C=CCl)C(Cl)(Br)CBr: 56.0 ± 0.7, -7.7 ± 0.7
C#CC(C)(F)C=S → CC(F)=C=CC=S: 50.7 ± 2.1, -7.0 ± 0.5